Calculated reactions, lowest barriers found (gas phase, no zero-point energy; relative to separate molecules; from a machine-learned potential)

{
  "reactant": "C#CC1=NON1.P[C@@H]1C2=C[C@@H]21",
  "reactions_kj_mol": [
    {
      "product": "C#CC(=N/[O-])/[NH+]=C1\\C=CC1P",
      "reaction_energy": -402,
      "barrier": 34,
      "error": 3
    }
  ]
}

{
  "reactant": "C=C=NNC.C[Si@@H]1C[C@H]1O",
  "reactions_kj_mol": [
    {
      "product": "C=C[SiH](C)N(NC)C(=C)O",
      "reaction_energy": -280,
      "barrier": 134,
      "error": 3
    },
    {
      "product": "CNN=C=C[SiH](C)CCO",
      "reaction_energy": -212,
      "barrier": 194,
      "error": 3
    }
  ]
}

{
  "reactant": "C=C(C)C#CS.CC(CF)N=S",
  "reactions_kj_mol": [
    {
      "product": "C=C(C)C(=C=[SH+])N([S-])C(C)CF",
      "reaction_energy": -34,
      "barrier": 34,
      "error": 9,
      "type": "addition"
    },
    {
      "product": "CC1=C=C(S)SN(C(C)CF)C1",
      "reaction_energy": -114,
      "barrier": 47,
      "error": 9,
      "type": "[4+2] cycloaddition"
    },
    {
      "product": "C/C(CF)=N\\SC(C)(C)C#CS",
      "reaction_energy": -179,
      "barrier": 90,
      "error": 9,
      "type": "addition"
    }
  ]
}